Isomers by computed energy, kcal/mol (electronic energies, gas phase; best shapes found; from a machine-learned potential)

| isomer | energy |
|---|---|
| CC[C@@H](Cl)[C@@H](Cl)OC=O | 0 |
| O[C@H]1CC[C@@H](Cl)[C@@H](Cl)O1 | 1 ± 1 |
| O=CCC[C@@H](Cl)[C@H](O)Cl | 8 ± 1 |

---

| isomer | energy |
|---|---|
| C=C([O-])C(=N)C#[S+] | 0 |
| C=C1ONC1=C=S | 19 ± 2 |
| C=C=C(C#[S+])N[O-] | 47 ± 2 |
| S=C1CC2=C1NO2 | 57 ± 2 |

---

| isomer | energy |
|---|---|
| CN[C@@H]1[C@H]2C=C[C@H]21 | 0 |
| CNCC=C1C=C1 | 12 ± 1 |
| CNC[C@H]1C2=C[C@H]21 | 31 ± 1 |

---

| isomer | energy |
|---|---|
| CO/C(C)=C/c1ccno1 | 0 |
| CO/C(C)=C1\C(=O)C1C=N | 22 ± 1 |
| COC(C)=C=C1C=CNO1 | 46 ± 1 |